Computed reactions, easiest found (electronic energies, gas phase; products apart; from a machine-learned potential)

# CCC(C)(C)BO

| product | barrier (kJ/mol) | reaction energy (kJ/mol) |
|---|---|---|
| BO.CC=C(C)C | 178 ± 2 | 119 ± 2 |
| BO.C=C(C)CC | 192 ± 2 | 123 ± 2 |
| C=C(C)C.CBO | 249 ± 2 | 69 ± 2 |
| B=O.CCC(C)C | 263 ± 2 | 38 ± 2 |
| CC1(C)CCB1O.[H][H] | 270 ± 2 | 135 ± 2 |
| C=C(C)BO.CC | 339 ± 9 | 72 ± 2 |
| B=O.C.C=C(C)C | 341 ± 2 | 114 ± 2 |